Calculated start, saddle point and product (gas phase, electronic energies; ±3 kJ/mol)

CNC(C=O)/N=C(\C)O → CNC(C=O)NC(C)=O ([1,3] hydrogen shift)

Reactant (Å):
C 0.082 1.368 1.630
N -1.013 1.210 0.691
C -0.652 0.518 -0.514
C -1.637 0.885 -1.614
O -2.251 1.920 -1.630
N -0.713 -0.916 -0.340
C 0.341 -1.604 -0.182
C 1.783 -1.214 -0.139
O 0.210 -2.937 -0.008
H 0.393 0.391 1.997
H -0.260 1.948 2.484
H 0.960 1.868 1.199
H -1.430 2.095 0.440
H 0.336 0.838 -0.898
H -1.738 0.134 -2.413
H 2.315 -1.729 -0.937
H 2.207 -1.546 0.806
H 1.931 -0.145 -0.239
H -0.738 -3.113 -0.035

Transition state (Å), 133 kJ/mol above it:
C -0.016 1.328 1.684
N -1.092 1.122 0.733
C -0.674 0.482 -0.479
C -1.672 0.779 -1.588
O -2.408 1.732 -1.570
N -0.549 -0.944 -0.332
C 0.535 -1.665 -0.190
C 1.963 -1.265 -0.229
O 0.161 -2.879 0.011
H 0.355 0.362 2.028
H -0.397 1.861 2.551
H 0.831 1.892 1.269
H -1.570 1.982 0.500
H 0.294 0.868 -0.854
H -1.658 0.065 -2.426
H 2.458 -1.805 -1.034
H 2.436 -1.558 0.706
H 2.086 -0.196 -0.378
H -0.957 -2.189 -0.103

Product (Å), at -48 kJ/mol:
C -0.147 1.363 1.652
N -1.122 1.098 0.608
C -0.599 0.350 -0.498
C -1.467 0.580 -1.729
O -2.213 1.517 -1.846
N -0.536 -1.062 -0.212
C 0.582 -1.808 0.070
C 1.928 -1.197 -0.243
O 0.475 -2.927 0.531
H 0.180 0.420 2.090
H -0.612 1.950 2.439
H 0.740 1.900 1.291
H -1.555 1.943 0.260
H 0.413 0.661 -0.798
H -1.350 -0.181 -2.519
H 2.009 -0.929 -1.295
H 2.684 -1.935 0.002
H 2.099 -0.299 0.349
H -1.385 -1.473 0.148

Changing bonds at start, saddle and product (Å; atoms numbered as listed): O9–H19 0.97, 1.32, 2.39; N6–H19 2.22, 1.33, 1.01


N#CN1NSC2=C1OC2 → C=C1SNN(C#N)C1=O (ring opening)

Reactant (Å):
N 1.668 2.569 0.934
C 0.821 1.969 0.422
N -0.236 1.319 -0.138
N -0.150 1.168 -1.575
S 0.343 -0.497 -1.969
C -0.378 -1.035 -0.473
C -0.504 0.024 0.339
O -0.356 -0.523 1.578
C -0.068 -1.777 0.829
H -1.120 1.225 -1.871
H 0.981 -2.020 0.957
H -0.735 -2.572 1.139

Transition state (Å), 74 kJ/mol above it:
N -0.024 -1.790 2.823
C 0.118 -1.503 1.710
N 0.349 -1.193 0.412
N -0.548 -1.791 -0.537
S -1.527 -0.509 -1.255
C -0.160 0.586 -1.048
C 0.537 0.146 0.051
O 1.041 1.087 0.783
C 0.039 1.950 -0.643
H 0.058 -2.118 -1.283
H -0.787 2.565 -0.294
H 0.942 2.470 -0.923

Product (Å), at -244 kJ/mol:
N 0.900 -2.467 2.565
C 0.514 -1.799 1.699
N 0.076 -1.037 0.688
N -0.810 -1.618 -0.263
S -1.666 -0.281 -0.966
C -0.357 0.837 -0.644
C 0.471 0.290 0.473
O 1.309 0.860 1.115
C -0.129 2.043 -1.163
H -0.222 -2.015 -0.992
H -0.731 2.452 -1.959
H 0.680 2.634 -0.755

Changing bonds at start, saddle and product (Å; atoms numbered as listed): O8–C9 1.49, 1.95, 2.94


CP1CC(O)C1 → CP1C=CC1.O (loss of water)

Reactant (Å):
C -0.429 1.887 -1.091
P -1.259 0.486 -0.240
C -0.185 -0.974 -0.709
C 0.030 -1.246 0.788
O 1.210 -1.909 1.176
C -0.172 0.204 1.258
H 0.657 1.807 -1.047
H -0.739 2.825 -0.631
H -0.743 1.907 -2.135
H 0.743 -0.616 -1.162
H -0.601 -1.780 -1.306
H -0.782 -1.865 1.166
H 1.955 -1.398 0.853
H -0.585 0.348 2.252
H 0.757 0.769 1.155

Transition state (Å), 292 kJ/mol above it:
C -0.185 1.771 -1.099
P -1.357 0.604 -0.288
C -0.638 -1.048 -0.607
C -0.171 -1.206 0.746
O 1.573 -1.292 0.264
C -0.459 0.170 1.310
H 0.857 1.486 -0.953
H -0.345 2.780 -0.714
H -0.396 1.785 -2.168
H 0.811 -0.999 -0.648
H -1.050 -1.851 -1.204
H -0.186 -2.105 1.351
H 2.100 -0.556 0.602
H -1.106 0.126 2.184
H 0.412 0.778 1.547

Product (Å), at +51 kJ/mol:
C -0.245 1.711 -0.917
P -1.586 0.670 -0.205
C -0.955 -1.029 -0.416
C -0.619 -1.187 0.878
O 2.465 -1.287 -0.506
C -0.864 0.182 1.465
H 0.745 1.347 -0.644
H -0.361 2.736 -0.567
H -0.336 1.719 -2.003
H 1.530 -1.130 -0.348
H -0.956 -1.743 -1.226
H -0.293 -2.080 1.400
H 2.845 -0.414 -0.610
H -1.555 0.219 2.306
H 0.043 0.729 1.719

Changing bonds at start, saddle and product (Å; atoms numbered as listed): C3–H10 1.09, 1.45, 2.49; C4–O5 1.41, 1.81, 3.38; O5–H10 2.71, 1.22, 0.96